Loss of ketene, calculated (electronic energies, gas phase; closed-shell steps only; machine-learned potential)

barrier in kJ/mol
CC(=O)OC(=O)C[SiH3] | C=C=O.O=C(O)C[SiH3] | 155 ± 2
CC(=O)OC(=O)C[Si](C)(C)C | C=C=O.C[Si](C)(C)CC(=O)O | 157 ± 3
CC(=O)OC(=O)CB(O)O | C=C=O.O=C(O)CB(O)O | 160 ± 3
CC(=O)OC(=O)CO | C=C=O.O=C(O)CO | 161 ± 1
CC(=O)OC(=O)CC1CC1 | C=C=O.O=C(O)CC1CC1 | 161 ± 2
CC(=O)OC(=O)CC#N | C=C=O.N#CCC(=O)O | 162 ± 3
C=CCCC(=O)OC(C)=O | C=C=O.C=CCCC(=O)O | 162 ± 2
CC(=O)OC(=O)CC1CCC1 | C=C=O.O=C(O)CC1CCC1 | 163 ± 2
CC(=O)OC(=O)COC(F)(F)F | C=C=O.O=C(O)COC(F)(F)F | 164 ± 4
CC(=O)OC(=O)COc1ccccc1 | C=C=O.O=C(O)COc1ccccc1 | 166 ± 2
COCC(=O)OC(C)=O | C=C=O.COCC(=O)O | 168 ± 2
C#CO/C(C)=C(/C)[SiH]1CC1 | C=C=C(C)[SiH]1CC1.C=C=O | 178 ± 3
C#CN(C(C)=O)C(C)CC | C=C=NC(C)CC.C=C=O | 251 ± 3
CC(=O)OCC(=O)OC(C)=O | C=C=O.CC(=O)OC(=O)CO | 329 ± 2